Easiest reactions found, calculated (gas phase, no zero-point energy; reactants and products apart; closed-shell steps only)

CC(C)CCSNO
* CC(C)CCS.N=O, barrier 232 ± 2 kJ/mol, ΔE = 97 ± 2 kJ/mol


C=C(C)C(C)([SiH3])OCl
* C=C(C)C(C)(Cl)O[SiH3], barrier 53 ± 2 kJ/mol, ΔE = -289 ± 2 kJ/mol
* C=C(C)C(C)=O.[SiH3]Cl, barrier 148 ± 9 kJ/mol, ΔE = -277 ± 2 kJ/mol
* C=C(C)OC(C)([SiH3])Cl, barrier 204 ± 9 kJ/mol, ΔE = -153 ± 2 kJ/mol
* C=C(C)C([SiH3])(Cl)OC, barrier 236 ± 2 kJ/mol, ΔE = -122 ± 2 kJ/mol


OC1=NO[C@H]2C=C[C@@H]12
* OC1=NOC=CC=C1, barrier 162 ± 3 kJ/mol, ΔE = -49 ± 2 kJ/mol
* O=C1NO[C@H]2C=C[C@@H]12, barrier 198 ± 2 kJ/mol, ΔE = -15 ± 2 kJ/mol
* O=N[C@@]1(O)[C@H]2C=C[C@H]21, barrier 237 ± 2 kJ/mol, ΔE = 187 ± 2 kJ/mol
* O=NC(O)C1=CC=C1, barrier 446 ± 9 kJ/mol, ΔE = 266 ± 2 kJ/mol


CC12C=C(ON1)ON2
* C[C@]12NOC(=O)[C@H]1N2, barrier 7 ± 9 kJ/mol, ΔE = -529 ± 9 kJ/mol


SC1=N[C@H]2NC[C@@H]1CON2
* S=C1N[C@H]2NC[C@@H]1CON2, barrier 135 ± 3 kJ/mol, ΔE = -46 ± 3 kJ/mol
* NCC1CON=CN=C1S, barrier 218 ± 3 kJ/mol, ΔE = 17 ± 3 kJ/mol
* NOCC1CN=CN=C1S, barrier 226 ± 3 kJ/mol, ΔE = 7 ± 3 kJ/mol
* [NH-]OCC1C[NH+]=CN=C1S, barrier 232 ± 9 kJ/mol, ΔE = 171 ± 9 kJ/mol
* S=C=NC1NCCCON1, barrier 336 ± 3 kJ/mol, ΔE = -13 ± 3 kJ/mol
* O[C@@H]1N[C@H]2N=C(S)[C@@H]1CN2, barrier 353 ± 9 kJ/mol, ΔE = -179 ± 3 kJ/mol


Nc1ccc(CO/C=C/S)cc1
* C=C1C=CC(N)=C[C@H]1[C@H](S)C=O, barrier 154 ± 4 kJ/mol, ΔE = 49 ± 4 kJ/mol
* N=C1C=CC(CO/C=C/S)=CC1, barrier 348 ± 4 kJ/mol, ΔE = 115 ± 4 kJ/mol
* N=C1C=CC(CO/C=C/S)C=C1, barrier 454 ± 4 kJ/mol, ΔE = 101 ± 4 kJ/mol


N#Cc1ccc(/C=C/OC[N+](=O)[O-])cc1
* N#Cc1ccc(/C=C/OCON=O)cc1, barrier 226 ± 4 kJ/mol, ΔE = -14 ± 4 kJ/mol
* N#Cc1ccc(/C=C/O/C=[N+](\[O-])O)cc1, barrier 276 ± 4 kJ/mol, ΔE = 65 ± 4 kJ/mol


C=P.CC(C)CC(=O)OP(=O)(O)O
* CPOP(=O)(O)OC(=O)CC(C)C, barrier 36 ± 4 kJ/mol, ΔE = -147 ± 4 kJ/mol
* CC(C)CC(=O)CPOP(=O)(O)O, barrier 98 ± 4 kJ/mol, ΔE = -148 ± 4 kJ/mol
* C=PO[PH](O)(O)OC(=O)CC(C)C, barrier 153 ± 4 kJ/mol, ΔE = 48 ± 4 kJ/mol
* C=PC(=O)CC(C)C.O=P(O)(O)O, barrier 250 ± 4 kJ/mol, ΔE = 22 ± 4 kJ/mol